Lowest calculated barriers found (gas phase, no zero-point energy; reactants and products apart; ±3 kJ/mol)

reaction, barrier, reaction energy (kJ/mol)
C#CC(O)[SiH3].C=C=C(N)NN>>C=C(C(=C)C(O)[SiH3])C(=N)NN,96,-277
CN(C(=N)CF)C(O)[SiH3]>>CNC(=N)CF.O=C[SiH3],225,72
CN(C(=N)CF)C(O)[SiH3]>>C/N=C(\N)CF.O=C[SiH3],228,73
CN(C(=N)CF)C(O)[SiH3]>>CNC(O)[SiH3].N#CCF,270,84
CN(C(=N)CF)C(O)[SiH3]>>CN(/C(N)=C\F)C(O)[SiH3],273,59
N[C@H]1C[C@@H](P)SS1>>[NH2+]=CCC(P)S[S-],157,115
N[C@H]1C[C@@H](P)SS1>>CC(P)SSC=N,439,41